Computed reactant, transition state and product (gas phase, no zero-point energy; ±2 kJ/mol)

NCN=C=C(F)CN → C=N.N#CC(F)CN

Reactant (Å):
N -0.70 -2.61 0.54
C 0.55 -2.32 1.16
N 1.24 -1.05 0.81
C 0.76 -0.30 -0.02
C 0.29 0.57 -0.89
F 0.64 0.44 -2.20
C -0.59 1.72 -0.57
N 0.11 2.98 -0.76
H -1.40 -1.92 0.79
H -0.63 -2.61 -0.47
H 1.27 -3.11 0.92
H 0.43 -2.30 2.24
H -1.45 1.70 -1.25
H -0.98 1.56 0.45
H -0.52 3.76 -0.66
H 0.84 3.08 -0.06

Transition state (Å), 113 kJ/mol above it:
N -0.71 -2.01 0.51
C 0.38 -2.38 1.15
N 1.68 -0.60 1.19
C 1.17 -0.07 0.26
C 0.24 0.17 -0.75
F 0.69 -0.05 -2.02
C -0.67 1.36 -0.65
N 0.01 2.60 -0.99
H -1.42 -1.65 1.13
H -0.50 -1.21 -0.28
H 1.17 -2.86 0.58
H 0.39 -2.47 2.22
H -1.49 1.21 -1.36
H -1.11 1.34 0.36
H -0.65 3.37 -1.02
H 0.70 2.82 -0.29

Product (Å), at -60 kJ/mol:
N -0.86 -1.65 1.29
C 0.03 -2.06 2.11
N 2.26 -0.28 0.31
C 1.38 -0.19 -0.43
C 0.22 -0.06 -1.33
F 0.67 0.06 -2.62
C -0.62 1.15 -0.94
N 0.19 2.35 -0.91
H -1.77 -2.03 1.54
H -0.38 -0.96 -1.24
H 1.05 -1.73 1.98
H -0.19 -2.72 2.95
H -1.38 1.26 -1.71
H -1.12 0.90 0.00
H -0.39 3.18 -0.91
H 0.76 2.38 -0.07

Changing bonds at start, saddle and product (Å; atoms numbered as listed): N1–H10 1.01, 1.14, 2.67; C2–N3 1.48, 2.20, 3.38; C5–H10 3.34, 1.64, 1.09